Computed reactions, easiest found (gas phase, electronic energies; relative to separate molecules; products apart, ions in contact)

From CCC(C)N=C1OOO1.FC1CN1CCl
1. CCC(C)N=C=O.[O-][O+]1CN(CCl)C1F; Ea = 37.7 ± 1.1 kcal/mol; reaction energy -37.9 ± 1.1 kcal/mol


From CC1(OCl)CC1.N=C1CC=CP1
1. CC1([O-])CC1.N=C1CC=C[PH+]1Cl; Ea = 29.6 ± 2.2 kcal/mol; reaction energy 6.2 ± 2.2 kcal/mol  (halogen transfer)


From CCC(N)NS.O=CC(=O)C=O
1. CCC(N)N[S-].O=CC(=[OH+])C=O; Ea = 21.5 ± 2.2 kcal/mol; reaction energy 3.5 ± 2.2 kcal/mol  (hydrogen transfer between molecules)